Isomers, calculated energies in kcal/mol (electronic energies, gas phase; best shapes found; from a machine-learned potential, ±0.6 kcal/mol)

C/C(C=N)=C(\Br)C#N < CC1=CNN=C=C1Br < CC1=C(Br)C(N=N)=C1 < CC1=C(Br)C2=NNC21 < C[C@H]1C(Br)=C2N=N[C@@H]21
0, 51, 83, 86, 91